Calculated relative energies of isomers, kJ/mol (gas phase, no zero-point energy; best shapes found; from a machine-learned potential, ±3 kJ/mol)

| isomer | energy |
|---|---|
| FC(F)C(Br)CC(F)(F)F | 0 |
| FC(F)CC(Br)C(F)(F)F | 1 |
| FC[C@@H](F)[C@@H](Br)C(F)(F)F | 54 |
| FC(F)CC(F)C(F)(F)Br | 58 |

---

| isomer | energy |
|---|---|
| C=Cc1cc(=S)cco1 | 0 |
| C=C[C@@]12S[C@@H]1C(=O)C2=C | 128 |
| C=C=C1CC(=S)C=CO1 | 133 |
| C#CC1=CC(S)=CCO1 | 162 |
| C=C=C1OCC=C2SC12 | 273 |